Computed barriers for different R in [R]CC(O)(CF)OC (loss of water) (gas phase, no zero-point energy; products apart; closed-shell steps only; lowest routes found; machine-learned potential, ±3 kJ/mol)

R = trimethylsilyl: COC(O)(CF)C[Si](C)(C)C → CO/C(=C/[Si](C)(C)C)CF.O

barrier, reaction energy (kJ/mol)
R = methylthio, 280, 82
R = trimethylsilyl, 280, 68
R = H, 283, 79
R = 4-pyridyl, 291, 66
R = methoxy, 299, 92